Addition, calculated barrier and reaction energy (electronic energies, gas phase; relative to separate molecules; closed-shell steps only; machine-learned potential, ±0.8 kcal/mol)

barrier, reaction energy in kcal/mol
OC1=CNC1Br.S=CC1=CC1 → O=C1[C@H](Br)N[C@H]1[C@H](S)C1=CC1: 12.2, -39.8
C1CC2=C(O1)P2.N#CC(=O)SN1NO1 → O=C(/C=N/C12OCCC1=P2)SN1NO1: 18.8, -37.8
N=C(C=O)CCl.ONCCS → [NH2+]=C(CCl)C([O-])N(O)CCS: 28.2, 21.1
NC/C(F)=C\Cl.O=C1NC12CC2 → NCC(F)(CCl)OC1=NC12CC2: 36.2, -13.3
C/C=C/C(=O)P.C/N=C(\F)SCl → C=N[C@](F)(SCl)[C@@](O)(P)/C=C/C: 40.5, -3.9
N=CCOCO.O=C1C=CN1S → N=CCOCOC1CN(S)C1=O: 58.3, -26.8